Computed reactions, easiest found (gas phase, no zero-point energy; relative to separate molecules; closed-shell steps only)

Reactant: CC(=O)C#N.O=CO
Product: CC(O)(C#N)OC=O
Barrier: 11.1 ± 0.6 kcal/mol
Reaction energy: -9.6 ± 0.6 kcal/mol

Reactant: CC(=O)C#N.O=CO
Product: C=C(C#N)OC(O)O
Barrier: 37.8 ± 0.6 kcal/mol
Reaction energy: 9.5 ± 0.6 kcal/mol

Reactant: CC(=O)C#N.O=CO
Product: CC(=O)OC(O)C#N
Barrier: 50.3 ± 0.6 kcal/mol
Reaction energy: -11.2 ± 0.6 kcal/mol

Reactant: CC(=O)C#N.O=CO
Product: CC(=O)C(=N)OC=O
Barrier: 55.8 ± 0.6 kcal/mol
Reaction energy: -4.8 ± 0.6 kcal/mol

* * *

Reactant: CC(C)=O.O=CO
Product: CC(C)(O)OC=O
Barrier: 9.0 ± 0.3 kcal/mol
Reaction energy: -9.8 ± 0.3 kcal/mol

Reactant: CC(C)=O.O=CO
Product: C=C(C)OC(O)O
Barrier: 39.5 ± 0.3 kcal/mol
Reaction energy: 11.7 ± 0.3 kcal/mol

* * *

Reactant: CC(=O)C(F)(F)F.O=CO
Product: CC(O)(OC=O)C(F)(F)F
Barrier: 8.2 ± 0.7 kcal/mol
Reaction energy: -11.2 ± 0.7 kcal/mol

Reactant: CC(=O)C(F)(F)F.O=CO
Product: CC(=O)OC(O)C(F)(F)F
Barrier: 67.2 ± 0.7 kcal/mol
Reaction energy: -15.0 ± 0.7 kcal/mol

Reactant: CC(=O)C(F)(F)F.O=CO
Product: CC(=O)C(F)(F)OC(O)F
Barrier: 79.0 ± 0.7 kcal/mol
Reaction energy: 0.7 ± 0.7 kcal/mol

* * *

Reactant: CC(=O)c1cccs1.O=CO
Product: CC(O)(OC=O)c1cccs1
Barrier: 11.7 ± 0.8 kcal/mol
Reaction energy: -4.8 ± 0.8 kcal/mol

Reactant: CC(=O)c1cccs1.O=CO
Product: CC(=O)[C@@H]1SC=C[C@H]1OC=O
Barrier: 43.2 ± 0.8 kcal/mol
Reaction energy: 9.1 ± 0.8 kcal/mol

Reactant: CC(=O)c1cccs1.O=CO
Product: CC(=O)C1=CCC(OC=O)S1
Barrier: 44.0 ± 0.8 kcal/mol
Reaction energy: 7.2 ± 0.8 kcal/mol

Reactant: CC(=O)c1cccs1.O=CO
Product: CC(=O)C1(OC=O)CC=CS1
Barrier: 44.7 ± 0.8 kcal/mol
Reaction energy: 11.1 ± 0.8 kcal/mol

Reactant: CC(=O)c1cccs1.O=CO
Product: CC(=O)[C@@]12C=C[C@@H](O[C@@H]1O)S2
Barrier: 50.1 ± 0.8 kcal/mol
Reaction energy: 28.7 ± 0.8 kcal/mol

Reactant: CC(=O)c1cccs1.O=CO
Product: CC(=O)[C@@H]1C=C[C@@H](C(=O)O)S1
Barrier: 60.6 ± 0.8 kcal/mol
Reaction energy: -1.2 ± 0.8 kcal/mol

* * *

Reactant: C#[N+][O-].O=CCC1CCC1
Product: O=CCC1CC=NOCC1
Barrier: 64.9 ± 0.7 kcal/mol
Reaction energy: -43.4 ± 0.7 kcal/mol

* * *

Reactant: C#[N+][O-].O=CCc1ccccc1
Product: C1=NOC(Cc2ccccc2)O1
Barrier: 12.9 ± 0.8 kcal/mol
Reaction energy: -37.3 ± 0.8 kcal/mol

Reactant: C#[N+][O-].O=CCc1ccccc1
Product: O=CC[C@@]12C=CC=C[C@@H]1C=NO2
Barrier: 20.6 ± 0.9 kcal/mol
Reaction energy: -13.1 ± 0.9 kcal/mol

Reactant: C#[N+][O-].O=CCc1ccccc1
Product: O=CCC1=CC=C[C@@H]2C=NO[C@H]12
Barrier: 21.8 ± 0.9 kcal/mol
Reaction energy: -13.1 ± 0.9 kcal/mol

Reactant: C#[N+][O-].O=CCc1ccccc1
Product: O=CCC1=C[C@@H]2ON=C[C@@H]2C=C1
Barrier: 22.3 ± 0.9 kcal/mol
Reaction energy: -11.3 ± 0.9 kcal/mol

Reactant: C#[N+][O-].O=CCc1ccccc1
Product: O/N=C\O/C=C/c1ccccc1
Barrier: 29.9 ± 0.8 kcal/mol
Reaction energy: -18.4 ± 0.8 kcal/mol